Calculated barriers (gas phase, no zero-point energy; closed-shell steps only)

O=C1NC(=O)[C@@H](c2ccco2)[C@H]1CCl
1. O=C1N=C(O)[C@@H](c2ccco2)[C@H]1CCl; Ea = 2.53 ± 0.04 eV  ([1,3] hydrogen shift)
2. O=C=NC(=O)C(/C=C1\CC=CO1)CCl; Ea = 3.35 ± 0.04 eV
3. O=C=NC(=O)C(CCl)Cc1ccco1; Ea = 4.68 ± 0.04 eV
4. O=C=NC(=O)C(CCCl)c1ccco1; Ea = 4.72 ± 0.04 eV

C=C(C)[C@@H]1C(=O)NC(=O)[C@@H]1OC(F)(F)F
1. C=C(C)C(=C=O)C(OC(F)(F)F)C(N)=O; Ea = 3.59 ± 0.05 eV
2. C=C(C)C(=C=O)C(OC(F)(F)F)C(=N)O; Ea = 3.74 ± 0.05 eV

N#C[C@@H]1C(=O)NC(=O)[C@H]1[N+](=O)[O-]
1. N#CC(/C=[N+](/[O-])O)C(=O)N=C=O; Ea = 2.49 ± 0.04 eV

NN(S)C1=C(C(=O)O)S1
1. N[N+](S)=C=C([S-])C(=O)O; Ea = 0.47 ± 0.03 eV  (ring opening)
2. O=C(O)C1=C([S-])N(S)[NH2+]1; Ea = 0.72 ± 0.03 eV  ([1,4] shift of a group)
3. NN=C=C(SS)C(=O)O; Ea = 1.26 ± 0.09 eV
4. [NH3+]N([S-])C1=C(C(=O)O)S1; Ea = 1.40 ± 0.03 eV  ([1,3] hydrogen shift)
5. N/[N+](S)=C1/SC1C(=O)[O-]; Ea = 1.67 ± 0.03 eV  ([1,3] hydrogen shift)

C=C1N=COP1O
1. Cc1nco[p+]1[O-]; Ea = 1.91 ± 0.02 eV  ([1,4] hydrogen shift)
2. O=C/N=C1/CP1O; Ea = 2.03 ± 0.02 eV  ([1,5] shift of a group)
3. C=C1[NH+]=COP1[O-]; Ea = 2.15 ± 0.02 eV  ([1,4] hydrogen shift)
4. C=C/N=C\OP=O; Ea = 2.55 ± 0.02 eV

C=CO/C=C(/NC)OC
1. C=CO/C=C(/[N-]C)[OH+]C; Ea = 2.61 ± 0.03 eV  ([1,3] hydrogen shift)

CC(C)(C)[C@@H]1C(=O)NC(=O)[C@H]1[SiH3]
1. CC(C)(C)[C@@H]1C(=O)N=C(O)[C@H]1[SiH3]; Ea = 2.34 ± 0.04 eV  ([1,3] hydrogen shift)
2. C=C(C)C.O=C1NC(O)=CC1[SiH3]; Ea = 2.86 ± 0.04 eV
3. C.CC(C)=C1C(=O)NC(=O)C1[SiH3]; Ea = 4.31 ± 0.04 eV  (loss of methane)
4. CC(C)(C)CC([SiH3])C(=O)N=C=O; Ea = 4.64 ± 0.04 eV

O=C(O)C[C@@H]1C(=O)NC(=O)[C@@H]1F
1. O=C1C[C@H]2[C@@H](F)C(=O)N[C@@]2(O)O1; Ea = 2.06 ± 0.04 eV
2. O=C1NC2=C(CC(O)(O)O2)C1F; Ea = 2.39 ± 0.04 eV
3. O=C(O)C[C@@H]1C(O)=NC(=O)[C@@H]1F; Ea = 2.46 ± 0.04 eV  ([1,3] hydrogen shift)
4. O=C(O)C[C@@H]1C(=O)N=C(O)[C@@H]1F; Ea = 2.51 ± 0.04 eV  ([1,3] hydrogen shift)
5. C[C@@H]1C(=O)NC(=O)[C@@H]1F.O=C=O; Ea = 3.38 ± 0.04 eV  (loss of carbon dioxide)